Computed barriers and reaction energies (electronic energies, gas phase; relative to separate molecules; products apart, ions in contact; closed-shell steps only; from a machine-learned potential)

C[OH:3].O=[S:1](Cl)(Cc1ccncc1)=[O:2] → C[O:3][S:1](=O)(Cl)(Cc1ccncc1)[OH:2] (addition): broken O3–H4; formed S1–O3, O2–H4; ΔE = 123 ± 4 kJ/mol, barrier 165 ± 4 kJ/mol

C[OH:3].O=S(=O)(Cl)C[c:1]1ccnc[cH:2]1 → C[O:3][C:1]1(CS(=O)(=O)Cl)C=CN=C[CH2:2]1 (addition): broken O3–H4; formed C1–O3, C2–H4; ΔE = 75 ± 4 kJ/mol, barrier 267 ± 4 kJ/mol

O=S(=O)(Cl)Cc1c[cH:1]nc[cH:2]1.O[CH3:3] → O=S(=O)(Cl)CC1=C[CH2:1]N=C[CH:2]1[CH2:3]O (addition): broken C3–H4; formed C1–H4, C2–C3; ΔE = 22 ± 4 kJ/mol, barrier 291 ± 4 kJ/mol

O=[S:1](Cl)(Cc1ccncc1)=[O:2].O[CH3:3] → O=[S:1](Cl)(Cc1ccncc1)([OH:2])[CH2:3]O (addition): broken C3–H4; formed S1–C3, O2–H4; ΔE = 154 ± 4 kJ/mol, barrier 339 ± 4 kJ/mol

C[OH:3].C[S:1](=O)(=O)[Cl:2] → C[S:1](=O)(=O)[O:3]C.[ClH:2] (exchange): broken S1–Cl2, O3–H4; formed S1–O3, Cl2–H4; ΔE = -42 ± 2 kJ/mol, barrier 149 ± 2 kJ/mol

C[OH:3].C[S:1](=O)(Cl)=[O:2] → C[S:1](=O)(Cl)([OH:2])[O:3]C (addition): broken O3–H4; formed S1–O3, O2–H4; ΔE = 128 ± 2 kJ/mol, barrier 170 ± 2 kJ/mol

C[OH:3].O=[S:1](Cl)(Cc1ccc(Cl)cc1)=[O:2] → C[O:3][S:1](=O)(Cl)(Cc1ccc(Cl)cc1)[OH:2] (addition): broken O3–H4; formed S1–O3, O2–H4; ΔE = 151 ± 4 kJ/mol, barrier 201 ± 4 kJ/mol

C[OH:3].O=S(=O)(Cl)Cc1cc[c:1](Cl)[cH:2]c1 → C[O:3][C@H:2]1C=C(CS(=O)(=O)Cl)C=C[C@@H:1]1Cl (addition): broken O3–H4; formed C1–H4, C2–O3; ΔE = 75 ± 4 kJ/mol, barrier 296 ± 4 kJ/mol

C[OH:5].O=[S:1](C[B:4](O)O)(=[O:2])[Cl:3] → C[O+:5]=[S:1](=O)(C[B-:4](O)(O)[Cl:3])[OH:2] (two become one): broken S1–Cl3, O5–H6; formed S1–O5, O2–H6, Cl3–B4; ΔE = 86 ± 3 kJ/mol, barrier 238 ± 3 kJ/mol

C[OH:3].O=[S:1](Cl)(CB(O)O)=[O:2] → C[O:3][S:1](=O)(Cl)(CB(O)O)[OH:2] (addition): broken O3–H4; formed S1–O3, O2–H4; ΔE = 195 ± 3 kJ/mol, barrier 249 ± 3 kJ/mol

C[OH:3].NCC[S:1](=O)(Cl)=[O:2] → C[O:3][S:1](=O)(Cl)(CCN)[OH:2] (addition): broken O3–H4; formed S1–O3, O2–H4; ΔE = 131 ± 3 kJ/mol, barrier 170 ± 3 kJ/mol

C[OH:3].NCC[S:1](=O)(=O)[Cl:2] → C[O:3][S:1](=O)(=O)CCN.[ClH:2] (exchange): broken S1–Cl2, O3–H4; formed S1–O3, Cl2–H4; ΔE = -39 ± 3 kJ/mol, barrier 181 ± 3 kJ/mol

C[OH:3].O=[S:1](=O)(CBr)[Cl:2] → C[O:3][S:1](=O)(=O)CBr.[ClH:2] (exchange): broken S1–Cl2, O3–H4; formed S1–O3, Cl2–H4; ΔE = -43 ± 2 kJ/mol, barrier 141 ± 2 kJ/mol

C[OH:3].O=[S:1](Cl)(CBr)=[O:2] → C[O:3][S:1](=O)(Cl)(CBr)[OH:2] (addition): broken O3–H4; formed S1–O3, O2–H4; ΔE = 142 ± 2 kJ/mol, barrier 194 ± 2 kJ/mol

C[OH:4].O=[S:1](CBr)(=[O:2])[Cl:3] → C[O+:4]=[S:1](=O)(CBr)[OH:2].[Cl-:3] (exchange): broken S1–Cl3, O4–H5; formed S1–O4, O2–H5; ΔE = 126 ± 3 kJ/mol, barrier 241 ± 2 kJ/mol

C[OH:3].O=[S:1](Cl)(CC1CCC1)=[O:2] → C[O:3][S:1](=O)(Cl)(CC1CCC1)[OH:2] (addition): broken O3–H4; formed S1–O3, O2–H4; ΔE = 141 ± 3 kJ/mol, barrier 206 ± 3 kJ/mol

C[OH:4].O=[S:1](CC1CCC1)(=[O:2])[Cl:3] → C[O+:4]=[S:1](=O)(CC1CCC1)[OH:2].[Cl-:3] (exchange): broken S1–Cl3, O4–H5; formed S1–O4, O2–H5; ΔE = 142 ± 3 kJ/mol, barrier 247 ± 3 kJ/mol

CC(=O)OC[S:1](=O)(Cl)=[O:2].C[N:3]=[N+]=[N-:4] → CC(=O)OC[S:1]1(=O)(Cl)[O:2][N:4]=N[N:3]1C ([3+2] cycloaddition): formed S1–N3, O2–N4; ΔE = 203 ± 4 kJ/mol, barrier 206 ± 4 kJ/mol

C[N:3]=[N+]=[N-:4].O=[S:1](Cl)(CCF)=[O:2] → C[N:3]1N=[N:4][S:1](=O)(Cl)(CCF)[O:2]1 ([3+2] cycloaddition): formed S1–N4, O2–N3; ΔE = 263 ± 3 kJ/mol, barrier 290 ± 3 kJ/mol

C[C:1](CS(=O)(=O)Cl)=[CH2:2].C[N:3]=[N+]=[N-:4] → C[C:1]1(CS(=O)(=O)Cl)[CH2:2][N:3](C)N=[N:4]1 ([3+2] cycloaddition): formed C1–N4, C2–N3; ΔE = -117 ± 4 kJ/mol, barrier 81 ± 4 kJ/mol

C[C:1](CS(=O)(=O)Cl)=[CH2:2].C[N:3]=[N+]=[N-:4] → C[C:1]1(CS(=O)(=O)Cl)[CH2:2][N:4]=N[N:3]1C ([3+2] cycloaddition): formed C1–N3, C2–N4; ΔE = -101 ± 4 kJ/mol, barrier 107 ± 4 kJ/mol

C=C(C)C[S:1](=O)(Cl)=[O:2].C[N:3]=[N+]=[N-:4] → C=C(C)C[S:1]1(=O)(Cl)[O:2][N:4]=N[N:3]1C ([3+2] cycloaddition): formed S1–N3, O2–N4; ΔE = 206 ± 4 kJ/mol, barrier 222 ± 4 kJ/mol

CO[OH:3].C[S:1](=O)(Cl)=[O:2] → CO[O:3][S:1](C)(=O)(Cl)[OH:2] (addition): broken O3–H4; formed S1–O3, O2–H4; ΔE = 123 ± 2 kJ/mol, barrier 170 ± 3 kJ/mol

CC(=O)CC[S:1](=O)(=O)[Cl:2].CO[CH:4]=[CH2:3] → CO[CH:4]([Cl:2])[CH2:3][S:1](=O)(=O)CCC(C)=O (two become one): broken S1–Cl2; formed S1–C3, Cl2–C4; ΔE = -89 ± 4 kJ/mol, barrier 208 ± 4 kJ/mol